Computed reactions, easiest found (electronic energies, gas phase; products apart; closed-shell steps only; ±2 kJ/mol)

reactant: CCCOCCCl
product: C=COCCC.Cl
reaction energy: 58 kJ/mol
barrier: 263 kJ/mol

reactant: CCCOCCCl
product: C=CCl.CCCO
reaction energy: 74 kJ/mol
barrier: 304 kJ/mol

reactant: CCCOCCCl
product: C=CC.OCCCl
reaction energy: 62 kJ/mol
barrier: 309 kJ/mol

reactant: CCCOCCCl
product: CC1CCOC1.Cl
reaction energy: 5 kJ/mol
barrier: 340 kJ/mol

reactant: CCCOCCCl
product: CCOC(Cl)CC
reaction energy: -31 kJ/mol
barrier: 352 kJ/mol